Computed reactions, easiest found (electronic energies, gas phase; reactants and products apart; closed-shell steps only)

# C=C(CO)[C@@H]1O[C@]1(C)F
→ C=C([CH-]/[O+]=C(\C)F)CO: barrier 2.46 ± 0.09 eV   ΔE = +1.99 ± 0.09 eV  (ring opening)
→ C=C(CO)C(=O)C(C)F: barrier 2.76 ± 0.03 eV   ΔE = -0.73 ± 0.03 eV
→ C=C[C@@H]1O[C@]1(C)F.C=O: barrier 4.07 ± 0.03 eV   ΔE = +0.88 ± 0.03 eV  (loss of formaldehyde)

# C/C(=C\S)CCl
→ C=C(C)C(S)Cl: barrier 1.95 ± 0.02 eV   ΔE = +0.15 ± 0.02 eV  ([1,3] shift of a group)
→ C=C(C)C=S.Cl: barrier 2.17 ± 0.02 eV   ΔE = +0.57 ± 0.02 eV  (loss of hydrogen chloride)
→ CC(C=S)CCl: barrier 2.18 ± 0.02 eV   ΔE = +0.06 ± 0.02 eV
→ C=C(C=S)CCl.[H][H]: barrier 2.50 ± 0.02 eV   ΔE = +1.46 ± 0.02 eV  (loss of hydrogen)

# CC(=C=C=O)/C=N/N(C)C
→ C=C(C#C[O-])/C=[NH+]/N(C)C: barrier 2.30 ± 0.03 eV   ΔE = +1.20 ± 0.03 eV  ([1,4] hydrogen shift)
→ CC(=C=C=O)C#N.CNC: barrier 2.47 ± 0.03 eV   ΔE = -0.07 ± 0.03 eV  (loss of dimethylamine)
→ C=[N+](C)N/C=C(/C)C#C[O-]: barrier 3.10 ± 0.03 eV   ΔE = +1.36 ± 0.03 eV  ([1,3] hydrogen shift)
→ CC1=CN(N(C)C)[C]C1=O: barrier 3.46 ± 0.03 eV   ΔE = +0.72 ± 0.03 eV
→ C=C(C#CO)/C=N/N(C)C: barrier 3.50 ± 0.03 eV   ΔE = +0.98 ± 0.03 eV  ([1,5] hydrogen shift)

# N/C(O)=C/CS.O/C=C/C(O)=S
→ NC(=O)CCS.O=C/C=C(/O)S: barrier 0.53 ± 0.04 eV   ΔE = -0.76 ± 0.04 eV
→ N=C(O)[C@@H](CS)[C@@H](CO)C(O)=S: barrier 1.89 ± 0.04 eV   ΔE = -0.93 ± 0.04 eV  (addition)